Calculated reactions, lowest barriers found (gas phase, electronic energies; relative to the pair in contact; ±0.7 kcal/mol)

C=CC(C)=O.O=P([O-])(O)O

| product | barrier (kcal/mol) | reaction energy (kcal/mol) |
|---|---|---|
| C/C([O-])=C\COP(=O)(O)O | 19 | 16 |
| CC(=O)C(C)OP(=O)([O-])O | 34 | -9 |
| C=CC(C)(O)OP(=O)([O-])O | 45 | -1 |